Lowest calculated barriers found (electronic energies, gas phase; products apart; closed-shell steps only; from a machine-learned potential, ±0.8 kcal/mol)

{"reactant": "CC/C=C(\\OC)C(C)(O)CN", "reactions_kcal_mol": [{"product": "C=C(CN)/C(=C/CC)OC.O", "barrier": 77.5, "reaction_energy": 15.8, "type": "loss of water"}, {"product": "C.CC/C=C(\\OC)C(=O)CN", "barrier": 92.0, "reaction_energy": 9.4, "type": "loss of methane"}, {"product": "CC[C@H]1NC[C@](C)(O)[C@@H]1OC", "barrier": 107.0, "reaction_energy": -10.9}]}